Isomers, calculated energies in kcal/mol (gas phase, electronic energies; best shapes found; ±0.7 kcal/mol)

C=NC1(OC#CCl)CCC1 < CN1[C@@H]2CC[C@@]21OC#CCl < C[N+]12/C(=[C-]\Cl)OC13CCC32
0.0, 22.4, 58.2